Lowest calculated barriers found (gas phase, electronic energies; products apart; closed-shell steps only)

**O=CC#CCF**

| product | reaction energy (eV) | barrier (eV) | kind |
|---|---|---|---|
| OC=C=C=CF | 0.62 ± 0.02 | 2.70 ± 0.02 | [1,5] hydrogen shift |
| C=C=C(F)C=O | -0.13 ± 0.02 | 2.91 ± 0.02 | [1,3] shift of a group |
| C=C=C=C=O.F | 0.41 ± 0.02 | 3.21 ± 0.02 | loss of hydrogen fluoride |
| O=C=C=C=CF.[H][H] | 1.90 ± 0.02 | 3.22 ± 0.02 | loss of hydrogen |

---

**C#CCc1ccc(C(F)(F)F)cc1**

| product | reaction energy (eV) | barrier (eV) | kind |
|---|---|---|---|
| FC(F)(F)[C@@]12C=C[C@]3(C=C1)CC3=C2 | 2.23 ± 0.04 | 2.79 ± 0.04 |  |

---

**C#CCOc1ccccc1**

| product | reaction energy (eV) | barrier (eV) | kind |
|---|---|---|---|
| C=C=CC1C=CC=CC1=O | 0.25 ± 0.02 | 1.70 ± 0.02 | [3,3] sigmatropic shift |
| C1=C[C@H]2C3=C[C@@H]1C=C2OC3 | 2.64 ± 0.02 | 3.40 ± 0.02 |  |
| C#CCOC1=CC=C=CC1 | 3.26 ± 0.02 | 4.81 ± 0.02 |  |

---

**CC(C)(C)C#CCC(C)(C)C**

| product | reaction energy (eV) | barrier (eV) | kind |
|---|---|---|---|
| CC(C)CC#CCC(C)(C)C | 0.04 ± 0.02 | 5.24 ± 0.02 |  |

---

**C=C(C)C#CCC#N**

| product | reaction energy (eV) | barrier (eV) | kind |
|---|---|---|---|
| CC(C)=C=C=CC#N | 0.16 ± 0.02 | 2.91 ± 0.02 | [1,5] hydrogen shift |
| CC1=CC/1=C/CC#N | 0.83 ± 0.02 | 4.91 ± 0.02 |  |

---

**C#CCc1ccc(Cl)cc1**

| product | reaction energy (eV) | barrier (eV) | kind |
|---|---|---|---|
| ClC1=CC2C=CC=C2C=C1 | -0.14 ± 0.03 | 2.95 ± 0.03 |  |
| C#C[C@H]1[C@@H]2C=C(Cl)C=C[C@H]12 | 1.50 ± 0.03 | 3.27 ± 0.09 |  |
| C#C/C=C1/C=CC(Cl)=CC1 | 1.05 ± 0.03 | 4.17 ± 0.03 | hydrogen shift |
| C=C=CC1C=C=CC=C1Cl | 3.32 ± 0.03 | 4.53 ± 0.03 | [3,3] sigmatropic shift |

---

**C=C(C)C#CCNC(C)=O**

| product | reaction energy (eV) | barrier (eV) | kind |
|---|---|---|---|
| C=C(C)C#CC/N=C(\C)O | 0.55 ± 0.03 | 2.03 ± 0.03 | [1,3] hydrogen shift |
| CC1=C=C2CNC(C)(C1)O2 | 1.95 ± 0.03 | 3.26 ± 0.03 |  |
| CC(=O)N1CC1=C=C(C)C | 1.15 ± 0.03 | 3.26 ± 0.03 |  |
| CC(=O)N1CC=C=C(C)C1 | 0.62 ± 0.03 | 4.26 ± 0.04 |  |
| CC(=O)N1CC#CC(C)C1 | 1.14 ± 0.03 | 5.06 ± 0.03 |  |

---

**FC(F)C#CCC(F)F**

| product | reaction energy (eV) | barrier (eV) | kind |
|---|---|---|---|
| FC=C=C(F)CC(F)F | 0.34 ± 0.03 | 2.83 ± 0.03 | [1,3] shift of a group |
| F.F/C=C/C#CC(F)F | 0.84 ± 0.03 | 2.92 ± 0.03 | loss of hydrogen fluoride |
| F.F/C=C\C#CC(F)F | 0.84 ± 0.03 | 2.92 ± 0.03 | loss of hydrogen fluoride |
| F.FC=C=C=CC(F)F | 1.20 ± 0.03 | 3.25 ± 0.03 | loss of hydrogen fluoride |
| F/C(=C1/CC1F)C(F)F | 0.68 ± 0.03 | 3.65 ± 0.03 |  |
| FC1=C(CC(F)F)C1F | 0.91 ± 0.03 | 3.66 ± 0.03 |  |
| FCC(F)C#CC(F)F | 0.54 ± 0.03 | 4.65 ± 0.03 |  |